Computed barriers and reaction energies (gas phase, no zero-point energy; reactants and products apart; closed-shell steps only; machine-learned potential)

reactant: CC([CH:2](C)[SiH2:1]C)=[O:3]
product: C/C(=[CH:2]/C)[O:3][SiH2:1]C
bonds: broken Si1–C2; formed Si1–O3
barrier: 32.9 ± 0.5 kcal/mol
reaction energy: -11.0 ± 0.5 kcal/mol

reactant: C[SiH2][CH:1]([CH3:2])[C:3](C)=O
product: C[CH:3]=O.C[SiH2][CH:1]=[CH2:2]
bonds: broken C1–C3, C2–H4; formed C3–H4
barrier: 83.8 ± 0.6 kcal/mol
reaction energy: +32.5 ± 0.5 kcal/mol

reactant: C[SiH2][CH:1](C)[C:2](=O)[CH3:3]
product: C[SiH2][CH2:1]C.O=[C:2]=[CH2:3]
bonds: broken C1–C2, C3–H4; formed C1–H4
barrier: 88.6 ± 0.5 kcal/mol
reaction energy: +30.6 ± 0.5 kcal/mol

reactant: C1S[C@H]1O[C@@H:2]([NH2:1])[Cl:3]
product: C1SC1O[CH:2]=[NH:1].[ClH:3]
bonds: broken N1–H4, C2–Cl3; formed Cl3–H4
barrier: 18.6 ± 0.5 kcal/mol
reaction energy: +12.3 ± 0.5 kcal/mol

reactant: N[C@@H](Cl)O[C@H:1]1[CH2:2][S:3]1
product: NC(Cl)O/[CH:1]=[CH:2]/[SH:3]
bonds: broken C1–S3, C2–H4; formed S3–H4
barrier: 54.1 ± 2.1 kcal/mol
reaction energy: +5.0 ± 0.5 kcal/mol

reactant: Cl[C@H:2]([NH2:1])[O:3][C@H]1CS1
product: C1SC1[OH:3].Cl[CH:2]=[NH:1]
bonds: broken N1–H4, C2–O3; formed O3–H4
barrier: 54.5 ± 0.5 kcal/mol
reaction energy: +17.3 ± 0.5 kcal/mol

reactant: N[C@@H](Cl)O[C@H:1]1[CH2:2][S:3]1
product: NC(Cl)O[C:1](=[CH2:2])[SH:3]
bonds: broken C1–H4, C2–S3; formed S3–H4
barrier: 64.9 ± 2.1 kcal/mol
reaction energy: +5.4 ± 0.5 kcal/mol

reactant: CC(O)(CN)[PH2:1].OS[CH:3]=[NH:2]
product: CC(O)(CN)[PH:1][NH:2][CH2:3]SO
bonds: broken P1–H4; formed P1–N2, H4–C3
barrier: 61.1 ± 0.7 kcal/mol
reaction energy: -17.9 ± 0.7 kcal/mol